Calculated reaction energies (gas phase, no zero-point energy; relative to separate molecules; ±0.7 kcal/mol)

reaction, reaction energy (kcal/mol)
C=CN(C)C.CCC=C=O >> C/C=C\C(=O)CCN(C)C  -25
C=CN(C)C.CCC=C=O >> C/C=C\C(=O)C(C)N(C)C  -25
C=CN(C)C.CCC=C=O >> C/C=C/C(=O)C(C)N(C)C  -26
C=CN(C)C.CCC=C=O >> C=C(C(=O)CCC)N(C)C  -28
C=CN(C)C.CN(C)C=C=O >> CC(OC#CN(C)C)N(C)C  8
C=CN(C)C.CN(C)C=C=O >> CN(C)C#COCCN(C)C  18